Isomers, calculated energies in kJ/mol (electronic energies, gas phase; best shapes found; ±2 kJ/mol)

isomer,energy
CC1(C)CNCN1,0
C=NCC(C)(C)N,29
CC1(C)CN1CN,86
C=[NH+][CH-]C(C)(C)N,154